Easiest reactions found, calculated (gas phase, no zero-point energy; products apart, ions in contact; closed-shell steps only)

reactant: C=C=C(N=N)NC
product: C=C=[C-][NH2+]C.N#N
reaction energy: 0 ± 1 kcal/mol
barrier: 28 ± 1 kcal/mol

reactant: C=C=C(N=N)NC
product: C=C1NN=C1NC
reaction energy: -12 ± 1 kcal/mol
barrier: 35 ± 1 kcal/mol


reactant: C=CNC(Br)(CC)C(C)=O
product: C=C/[NH+]=C(\CC)C(C)=O.[Br-]
reaction energy: +16 ± 1 kcal/mol
barrier: 25 ± 1 kcal/mol

reactant: C=CNC(Br)(CC)C(C)=O
product: C=C1O[C@H](C)N[C@@]1(Br)CC
reaction energy: +4 ± 1 kcal/mol
barrier: 59 ± 1 kcal/mol

reactant: C=CNC(Br)(CC)C(C)=O
product: C/C=C(/Br)C(C)=O.CC=N
reaction energy: +23 ± 1 kcal/mol
barrier: 62 ± 1 kcal/mol

reactant: C=CNC(Br)(CC)C(C)=O
product: C/C=N/C(Br)(CC)C(C)=O
reaction energy: -2 ± 1 kcal/mol
barrier: 70 ± 1 kcal/mol

reactant: C=CNC(Br)(CC)C(C)=O
product: C=C1OCCNC1(Br)CC
reaction energy: +7 ± 1 kcal/mol
barrier: 74 ± 1 kcal/mol

reactant: C=CNC(Br)(CC)C(C)=O
product: C=CNC(Br)(CC)C(=C)O
reaction energy: +16 ± 1 kcal/mol
barrier: 76 ± 1 kcal/mol


reactant: C=C(N)[C@H](C)[C@@H](C)C(C)C
product: CC(=N)[C@H](C)[C@@H](C)C(C)C
reaction energy: -5 ± 1 kcal/mol
barrier: 63 ± 1 kcal/mol


reactant: CCC(CS)C(N)=O
product: CCC1CSC1=O.N
reaction energy: +18 ± 1 kcal/mol
barrier: 45 ± 1 kcal/mol

reactant: CCC(CS)C(N)=O
product: CCC(CS)C(=N)O
reaction energy: +11 ± 1 kcal/mol
barrier: 46 ± 1 kcal/mol

reactant: CCC(CS)C(N)=O
product: CC/C(CS)=C(/N)O
reaction energy: +22 ± 1 kcal/mol
barrier: 70 ± 1 kcal/mol

reactant: CCC(CS)C(N)=O
product: CCCCS.N=C=O
reaction energy: +17 ± 1 kcal/mol
barrier: 86 ± 1 kcal/mol


reactant: B[C@H]1CC(=O)[C@H]([SiH3])CN1
product: [BH3-][C@@H]1C=[NH+]C[C@@H]([SiH3])C1=O
reaction energy: +6 ± 1 kcal/mol
barrier: 21 ± 1 kcal/mol

reactant: B[C@H]1CC(=O)[C@H]([SiH3])CN1
product: BC(C/C(O)=C\[SiH3])N=C
reaction energy: +23 ± 1 kcal/mol
barrier: 47 ± 1 kcal/mol

reactant: B[C@H]1CC(=O)[C@H]([SiH3])CN1
product: B/C=N/CC([SiH3])C(C)=O
reaction energy: +11 ± 1 kcal/mol
barrier: 60 ± 1 kcal/mol

reactant: B[C@H]1CC(=O)[C@H]([SiH3])CN1
product: BC(CC=O)N/C=C\[SiH3]
reaction energy: +23 ± 1 kcal/mol
barrier: 68 ± 1 kcal/mol

reactant: B[C@H]1CC(=O)[C@H]([SiH3])CN1
product: BC(C)NCC([SiH3])=C=O
reaction energy: +18 ± 1 kcal/mol
barrier: 89 ± 1 kcal/mol


reactant: C[C@H](N)[C@H]1N[C@H]1O
product: C[C@H](N)[C@@H](N)C=O
reaction energy: -19 ± 1 kcal/mol
barrier: 43 ± 1 kcal/mol

reactant: C[C@H](N)[C@H]1N[C@H]1O
product: CC(N)CNC=O
reaction energy: -33 ± 1 kcal/mol
barrier: 79 ± 1 kcal/mol


reactant: C=C(CC)/C(C)=C(\O)F
product: CC/C(C)=C(\C)C(=O)F
reaction energy: -23 ± 1 kcal/mol
barrier: 17 ± 1 kcal/mol

reactant: C=C(CC)/C(C)=C(\O)F
product: C=C(CC)C(C)=C=O.F
reaction energy: +6 ± 1 kcal/mol
barrier: 48 ± 1 kcal/mol

reactant: C=C(CC)/C(C)=C(\O)F
product: C/C(=C(/O)F)C1(C)CC1
reaction energy: +6 ± 1 kcal/mol
barrier: 78 ± 2 kcal/mol


reactant: CC/C(N)=C(\CC[SiH3])OCN
product: C=N.CC/C(N)=C(/O)CC[SiH3]
reaction energy: +15 ± 1 kcal/mol
barrier: 49 ± 1 kcal/mol

reactant: CC/C(N)=C(\CC[SiH3])OCN
product: CCC(N)(CN)C(=O)CC[SiH3]
reaction energy: -16 ± 1 kcal/mol
barrier: 51 ± 1 kcal/mol

reactant: CC/C(N)=C(\CC[SiH3])OCN
product: CCC(=N)C(CC[SiH3])OCN
reaction energy: +1 ± 1 kcal/mol
barrier: 81 ± 1 kcal/mol

reactant: CC/C(N)=C(\CC[SiH3])OCN
product: C.C=C(N)/C(=C/C[SiH3])OCN
reaction energy: +17 ± 1 kcal/mol
barrier: 87 ± 2 kcal/mol